Calculated relative energies of isomers, eV (electronic energies, gas phase; best shapes found; ±0.03 eV)

F/C=C\[C@@H]1O[C@H]2CON1O2 < F/C=C\[C@@H]1O[C@@H]2CON1O2 < C=COC(/C=C\F)ON=O < C=COC(/C=C\F)[N+](=O)[O-] < O=CCO/[N+]([O-])=C/C=C\F
0.00, 0.03, 0.09, 0.17, 0.20